Isomers by computed energy, kcal/mol (gas phase, no zero-point energy; best shapes found; machine-learned potential, ±0.6 kcal/mol)

C=CC(F)=C=C(Br)N=O < C=CC(Br)=C=C(F)N=O < C=CC#CC(F)(Br)N=O < C=C=C=C1N(O)C1(F)Br
0, 1, 3, 28

CC1=CC(F)CC(=O)O1 < C/C=C1/OC(=O)CC1F < CC#CC(F)CC(=O)O < CC#CC(F)C=C(O)O < CC1=C=C(F)CC(O)O1 < C=C(O)OC(C)=C=CF
0, 4, 24, 48, 60, 63

NC(CF)C(F)F < NCC(F)C(F)F < [NH3+]C[C-](F)C(F)F
0, 1, 65

CO[C@H]1C[C@@](C)(N)CS1 < COC(CC(C)=N)SC < C=C(N)CC(OC)SC
0, 13, 14

C=C(C)C(F)CCC(=O)O ≈ C[C@H]1COC(=O)CC[C@@H]1F < CC1=C(F)CCC(O)(O)C1 < CC1=CCCC(O)(F)OC1
0, 0, 1, 7

C=CC(=O)[C@H](C)[C@@H](C)CC < C=C[C@H]1OC[C@@H](CC)[C@H]1C < C=C[C@@H](O)[C@H](C)C(=C)CC < C=CC(CC)CO/C=C\C < C=C=COCC(CC)CC
0, 7, 15, 24, 37